Calculated reactions (gas phase, electronic energies; relative to separate molecules; ±0.04 eV)

**CC1(ON)CS1.NC1CPSC1**

| product | barrier (eV) | kind |
|---|---|---|
| CC(C[S-])(ON)[S+]1CC(N)CP1 | 1.56 |  |